[1,5] hydrogen shift, calculated (gas phase, electronic energies; closed-shell steps only; from a machine-learned potential)

reaction energy, barrier in kcal/mol
C=C(CCC)C(=N)OCS → C=C(CCC)C(=[NH2+])OC[S-]: 14.8 ± 0.7, 16.1 ± 0.7
S=NC1=C2CSCC1CS2 → S/N=C1\C2=CSCC1CS2: -17.1 ± 2.1, 20.9 ± 2.1
C=CCC(=O)/C=C(/C)[O-] → C=C/C=C([O-])/C=C(/C)O: 3.5 ± 0.4, 23.1 ± 0.4
C=CC/N=C1/OCC(Cl)C1=C → C=C/C=N\C1=C(C)C(Cl)CO1: -6.3 ± 0.8, 35.7 ± 0.8
CC/C(=C\C=N/C=N)C(C)C → CCC(/C=C\N=C=N)C(C)C: -3.6 ± 0.8, 37.9 ± 0.8
C/C=C1/C=CCCC1=C(C)C → C=CC1=C(C(C)C)CCC=C1: 3.1 ± 0.5, 40.7 ± 0.5
C#CC=C=CS(C)=O → C#C[C-]=C=C[S+](C)O: 14.2 ± 0.6, 45.1 ± 0.6
OCCC(F)C(=C=S)CF → [OH+]=CCC(F)/C(=C/[S-])CF: 38.1 ± 2.1, 45.5 ± 2.1
C=CC=C=CC#CC → CC#CC#C/C=C\C: -6.6 ± 0.3, 46.1 ± 0.3
CS(=O)C=C=CCl → C[S+](O)[CH-]C#CCl: 25.4 ± 0.5, 49.0 ± 0.5
C=CC=C=COC → C/C=C\C#COC: 6.6 ± 0.3, 49.1 ± 0.3
O=C(O)C=C=CC1CC1 → OC(O)=CC#CC1CC1: 17.5 ± 0.4, 49.9 ± 0.5
C=CC=C=CC(=O)O → C/C=C\C#CC(=O)O: 2.4 ± 0.3, 50.2 ± 0.3
C=C(C)C=C=CCCO → CC(C)=CC#CCCO: -4.6 ± 0.4, 50.3 ± 0.4
O=[N+]([O-])C=C=Cc1ccccc1 → [O-]/[N+](O)=C/C#Cc1ccccc1: 7.5 ± 0.8, 50.5 ± 0.9
C=C=CC(=O)OC → C#C/C=C(\O)OC: 20.4 ± 0.3, 52.0 ± 0.4
NC=C=Cc1cccs1 → NC#C/C=C1\CC=CS1: 19.5 ± 0.7, 53.8 ± 0.7
C=C=C=C(C)OC=N → C=C(C#CC)OC=N: -9.6 ± 0.6, 60.5 ± 0.6
NC(=O)C=C=CCCl → [NH3+]/C([O-])=C\C#CCCl: 36.5 ± 0.6, 61.0 ± 0.6
C=C=Cc1ccc(C)cc1 → C#C/C=C1/C=CC(C)=CC1: 28.1 ± 0.4, 63.9 ± 0.5
NC(=O)C=C=CCCO → [NH3+]/C([O-])=C\C#CCCO: 35.7 ± 0.6, 66.4 ± 0.7
FC1=C(C(=S)S)[SiH2]CC1 → FC1=CC[SiH2]C1=C(S)S: 10.3 ± 0.6, 68.8 ± 0.6
CC(=O)C=C=CO → C/C(O)=C\C#CO: 15.3 ± 0.3, 85.0 ± 0.3